Computed activation energies (gas phase, no zero-point energy; closed-shell steps only; from a machine-learned potential)

CC1CC=C(F)C(F)=N1

| product | barrier (kcal/mol) | kind |
|---|---|---|
| C=C/C(F)=C(F)\N=C\C | 46.6 ± 0.6 | ring opening |
| CC1=NC(F)=C(F)CC1 | 48.6 ± 0.6 | [1,5] hydrogen shift |
| CC1C=CC(F)=C(F)N1 | 52.6 ± 0.6 | [1,5] hydrogen shift |
| CC1CC=NC(F)=C1F | 68.7 ± 0.6 | [1,5] shift of a group |
| C[C@@H]1[C@H]2CC(F)=C(F)N12 | 69.3 ± 0.6 |  |
| FC1=C(F)N2CC2CC1 | 70.0 ± 2.1 |  |
| CC1=N[C@@]2(F)[C@H](F)[C@H]2C1 | 70.7 ± 0.7 |  |


NC1OCC/C1=C(\O)C(=O)O

| product | barrier (kcal/mol) | kind |
|---|---|---|
| NC1OCCC1=C=O.O.[C-]#[O+] | 54.5 ± 0.8 |  |
| OC1=C2CCOC2NC1(O)O | 55.3 ± 0.8 |  |
| N=C/C(CCO)=C(/O)C(=O)O | 57.4 ± 0.8 |  |
| N[C@@H]1OCC[C@@]12C(=O)C2(O)O | 60.6 ± 0.8 |  |
| NC1OCC/C1=C\O.O=C=O | 74.1 ± 0.8 | loss of carbon dioxide |
| N[C@@H]1OCC[C@@H]1C(=O)C(=O)O | 77.0 ± 0.8 | [1,3] hydrogen shift |
| N=COCC/C=C(\O)C(=O)O | 82.6 ± 0.8 |  |


CCCC(CN)=C(C)C

| product | barrier (kcal/mol) | kind |
|---|---|---|
| C=C(C)C(=C)CCC.N | 55.0 ± 0.6 | loss of ammonia |
| C=C.C=C(CN)C(C)C | 60.7 ± 0.6 | loss of ethylene |
| C=C(CCC)C(C)(C)N | 72.4 ± 0.7 | [1,3] shift of a group |
| CCCC1(C(C)C)CN1 | 78.0 ± 0.6 |  |
| C=N.CCCC=C(C)C | 101.5 ± 0.6 |  |
| CC(C)C1(CN)CCC1 | 103.2 ± 0.6 |  |
| CC1(C)CCCC1CN | 104.3 ± 0.6 |  |


NSC1CCCSC1

| product | barrier (kcal/mol) | kind |
|---|---|---|
| N.S=C1CCCSC1 | 59.1 ± 0.6 | loss of ammonia |
| CCCC(C=S)SN | 80.6 ± 2.1 |  |
| C=C(CCCS)SN | 81.0 ± 0.6 |  |
| C=CCC(CS)SN | 81.3 ± 2.1 |  |